[1,2] hydrogen shift, calculated (gas phase, electronic energies; closed-shell steps only; from a machine-learned potential, ±0.6 kcal/mol)

reaction energy in kcal/mol
C=CN(C)C(C)F → C=C[NH+]([CH2-])C(C)F: 71.5
CC1CN(C)C=C(/C=N\O)O1 → C[C@H]1CN(C)[C][C@@H](/C=N\O)O1: 36.5
CC#C/C=N\Br → CC#C[C]NBr: 20.7
C=N/C(=C\OC)CCl → C=NC([C]OC)CCl: 53.8
C#CC(=C=C1NN1)SC → C#CC(=C=C1[N-][NH2+]1)SC: 18.0
CN(C)C/C(O)=C/N → CN(C)CC(O)[C]N: 39.0